Isomers by computed energy, eV (gas phase, no zero-point energy; best shapes found)

C[C@@H]1CC(=O)[C@@H](C)OC1=S  0.00
CC(=O)C(=O)C(=S)C(C)C  0.48 ± 0.03
CC(=C=O)OC(=S)C(C)C  1.27 ± 0.03
CC(C)=C([S-])/[O+]=C(/C)C=O  2.47 ± 0.09

C=NNC=S  0.00
C1=[NH+][N-]CS1  0.76 ± 0.02
C1SC2NN12  1.47 ± 0.02
SCN1C=N1  1.81 ± 0.02

CCC[C@@H](C(C)=N)[C@@H](C)S  0.00
CCCC(C=S)C(C)(C)N  0.27 ± 0.03
CCC[C@@H]1[C@H](S)C[C@]1(C)N  0.35 ± 0.03

SC1=NCN/C1=C(/Cl)CBr  0.00
S=C=C1NCNCC1(Cl)Br  0.89 ± 0.09
SC1=NCN[C@@]12C[C@]2(Cl)Br  0.92 ± 0.09
SC1=C2NCN1CC2(Cl)Br  3.93 ± 0.09